Isomers, calculated energies in kcal/mol (gas phase, no zero-point energy; best shapes found; machine-learned potential, ±0.6 kcal/mol)

isomer,energy
O=C1C[C@H](O)[C@H]2CN12,0.0
O=C1C[C@@H]([C@H]2CN2)O1,4.8
NC/C=C(\O)C=C=O,8.8
O=C1C[C@H](O)[C@]12CN2,19.6
O=C=C[C@H](O)[C@H]1CN1,20.8
OC1=C[C@@H]([C@H]2CN2)O1,37.5

isomer,energy
C=C1C(C)CC[BH-]2[NH2+]C2C1S,0.0
C=C1[C@H](S)[C@H](BC)NC1(C)C,8.0
C=C(C)C(=C)[C@H](S)[C@@H](N)BC,21.4